Calculated start, saddle point and product (gas phase, no zero-point energy; ±0.5 kcal/mol)

C=CC(N)CP(C)F → C=C/C=C/P(C)F.N (loss of ammonia)

Start (Å)
C 2.757 0.325 -1.464
C 2.029 0.541 -0.371
C 0.962 -0.389 0.120
N 1.281 -0.779 1.494
C -0.398 0.312 0.115
P -1.779 -0.800 0.566
C -3.147 0.385 0.372
F -1.922 -1.575 -0.840
H 3.509 1.029 -1.790
H 2.616 -0.566 -2.063
H 2.184 1.431 0.229
H 0.913 -1.241 -0.570
H 0.581 -1.416 1.854
H 2.170 -1.264 1.517
H -0.602 0.740 -0.869
H -0.377 1.121 0.851
H -3.075 0.925 -0.572
H -3.108 1.093 1.199
H -4.098 -0.142 0.420

Saddle point (Å), 58.3 kcal/mol above the start
C 2.858 -0.527 -1.411
C 1.992 0.176 -0.682
C 0.854 -0.432 0.063
N 1.083 -0.283 1.591
C -0.461 0.314 -0.027
P -1.920 -0.652 -0.009
C -3.162 0.637 0.355
F -2.352 -0.863 -1.573
H 3.652 -0.044 -1.962
H 2.780 -1.604 -1.489
H 2.074 1.257 -0.631
H 0.792 -1.501 -0.141
H 0.941 -1.156 2.092
H 1.972 0.132 1.858
H -0.440 1.223 -0.626
H 0.083 0.376 1.478
H -2.991 1.531 -0.245
H -3.104 0.897 1.411
H -4.157 0.249 0.145

Product (Å), 8.1 kcal/mol from the start
C 3.175 -0.355 -1.125
C 1.982 0.242 -1.222
C 0.728 -0.463 -1.012
N 0.193 0.009 2.581
C -0.484 0.117 -1.047
P -1.971 -0.841 -0.696
C -2.758 0.282 0.500
F -2.841 -0.428 -1.990
H 4.093 0.192 -1.273
H 3.252 -1.408 -0.888
H 1.921 1.297 -1.462
H 0.798 -1.526 -0.799
H 0.522 -0.930 2.769
H 0.537 0.253 1.661
H -0.567 1.176 -1.277
H 0.665 0.619 3.237
H -2.764 1.309 0.131
H -2.203 0.231 1.437
H -3.781 -0.048 0.673

Changing bonds at start, saddle and product (Å; atoms numbered as listed): C3-N4 1.46, 1.55, 3.66; C5-H16 1.09, 1.60, 4.46; N4-H16 2.60, 1.20, 1.01


O=C/C=C1\CNO1 → O/C=C\C1=CNO1 ([1,5] hydrogen shift)

Start (Å)
O -0.932 -1.011 -1.760
C -1.731 -0.562 -0.956
C -1.358 0.153 0.254
C -0.053 0.325 0.500
C 1.227 -0.002 -0.176
N 1.891 0.761 0.936
O 0.540 0.947 1.550
H -2.812 -0.689 -1.124
H -2.111 0.527 0.931
H 1.374 0.455 -1.149
H 1.463 -1.062 -0.223
H 2.334 0.106 1.576

Saddle point (Å), 33.3 kcal/mol above the start
O -0.526 -1.202 -1.393
C -1.496 -0.700 -0.722
C -1.355 0.336 0.197
C -0.020 0.613 0.450
C 1.144 0.222 -0.247
N 1.916 0.668 0.943
O 0.592 0.958 1.598
H -2.463 -1.192 -0.818
H -2.165 0.635 0.841
H 1.442 0.632 -1.205
H 0.523 -0.884 -0.768
H 2.236 -0.135 1.484

Product (Å), 12.8 kcal/mol from the start
O -0.827 -1.422 -1.507
C -1.659 -0.696 -0.728
C -1.271 0.172 0.217
C 0.119 0.428 0.482
C 1.330 0.469 -0.111
N 1.922 0.984 1.099
O 0.592 0.821 1.726
H -2.698 -0.892 -0.943
H -2.013 0.677 0.814
H 1.763 0.431 -1.093
H 0.072 -1.316 -1.174
H 2.501 0.296 1.579

Bond lengths, start to saddle to product (Å; atoms in order): C5-H11 1.09, 1.37, 2.43; O1-H11 2.85, 1.26, 0.97


C=C/C(C)=C(/C)C(=O)O → CC1=CCOC(O)=C1C (ring closure (ring of 6))

Start (Å)
C 2.152 -0.551 1.442
C 1.787 0.138 0.359
C 0.558 -0.037 -0.437
C 0.819 -0.198 -1.915
C -0.707 -0.004 0.031
C -1.913 -0.149 -0.861
C -1.025 0.285 1.453
O -0.529 -0.197 2.439
O -2.034 1.187 1.538
H 1.513 -1.301 1.879
H 3.109 -0.364 1.906
H 2.489 0.853 -0.060
H 1.822 0.145 -2.159
H 0.110 0.355 -2.527
H 0.761 -1.251 -2.199
H -2.307 0.826 -1.152
H -2.711 -0.673 -0.339
H -1.672 -0.709 -1.759
H -2.205 1.299 2.481

Saddle point (Å), 24.2 kcal/mol above the start
C 1.609 -0.483 1.597
C 1.793 -0.009 0.299
C 0.678 -0.083 -0.535
C 0.820 0.114 -2.015
C -0.602 -0.214 0.032
C -1.833 -0.321 -0.831
C -0.770 0.255 1.361
O 0.093 0.354 2.279
O -1.990 0.758 1.638
H 1.085 -1.425 1.708
H 2.325 -0.253 2.373
H 2.668 0.556 0.016
H 1.829 0.438 -2.259
H 0.106 0.840 -2.401
H 0.638 -0.828 -2.536
H -2.182 0.653 -1.181
H -2.654 -0.780 -0.285
H -1.629 -0.936 -1.705
H -1.970 1.015 2.567

Product (Å), 5.9 kcal/mol from the start
C 1.416 -0.267 1.723
C 1.713 0.049 0.295
C 0.681 0.074 -0.563
C 0.855 0.347 -2.026
C -0.675 -0.105 -0.038
C -1.849 -0.355 -0.937
C -0.833 0.112 1.280
O 0.184 0.349 2.139
O -2.032 0.221 1.885
H 1.310 -1.348 1.881
H 2.169 0.118 2.403
H 2.729 0.240 -0.017
H 1.909 0.460 -2.272
H 0.331 1.256 -2.319
H 0.447 -0.467 -2.627
H -2.032 0.487 -1.605
H -2.749 -0.518 -0.352
H -1.687 -1.235 -1.560
H -1.868 0.233 2.832

Bond lengths, start to saddle to product (Å; atoms in order): C1-O8 2.88, 1.86, 1.44